Computed reactions and their energies (electronic energies, gas phase; reactants and products apart; closed-shell steps only; machine-learned potential)

CC(=O)O.CSC1=CC1
  CS[C@@H]1C[C@H]1OC(C)=O   ΔE -149 ± 3 kJ/mol  (addition)
  CS[C@@]1(C(C)=O)C[C@@H]1O   ΔE -123 ± 3 kJ/mol
  CSC1(C(C)(O)O)C=C1   ΔE +16 ± 3 kJ/mol  (addition)
  CC(O)(O)CSC1=CC1   ΔE +2 ± 3 kJ/mol  (addition)

* * *

CC(=O)NC1=CC1.O=COO
  CC(=O)NC1=C[C@@H]1[C@H](O)OO   ΔE -40 ± 3 kJ/mol  (addition)
  CC(=O)[NH+]([O-])C1=CC1.O=CO   ΔE +59 ± 3 kJ/mol
  CC(=O)/N=C1/C[C@@H]1[C@@H](O)OO   ΔE -56 ± 3 kJ/mol  (addition)

* * *

S=C=C1O/C1=C/S
  [O-]C(=C=C=S)C=[SH+]   ΔE -54 ± 9 kJ/mol  (ring opening)
  O=C1C(=C=S)C1S   ΔE -110 ± 2 kJ/mol  ([1,3] shift of a group)
  O=C(C=S)C1=CS1   ΔE -85 ± 2 kJ/mol

* * *

COC(=O)C1COCO1
  CO/C(O)=C/COC=O   ΔE +14 ± 2 kJ/mol
  CO/C(O)=C1/COCO1   ΔE +117 ± 2 kJ/mol  ([1,3] hydrogen shift)
  COC(=O)/C=C/OCO   ΔE -4 ± 2 kJ/mol
  C=C(OCO)C(=O)OC   ΔE +15 ± 2 kJ/mol
  C=O.O[C]C1COCO1   ΔE +338 ± 2 kJ/mol  (loss of formaldehyde)